[2+2] cycloaddition: 5 computed examples (gas phase, electronic energies; relative to separate molecules)

(reaction energy, barrier; kJ/mol)
CCC#CP.FC1SC1=C=S | CCC1=C(P)[C@@]2(S[C@H]2F)C1=S | -207 ± 3 | 49 ± 3
CCC#CP.FC1SC1=C=S | CCC1=C(P)C(=S)[C@@]12S[C@H]2F | -215 ± 3 | 54 ± 3
C=C1C=CC1=O.C=CC(N)=C=O | C=C[C@@]1(N)C[C@@]2(C=CC2=O)C1=O | -127 ± 4 | 74 ± 4
BrC=C=C1CO1.C/N=C1/CC=N1 | C/N=C1/C[C@@H]2/C(=C\Br)[C@@]3(CO3)N12 | -181 ± 4 | 75 ± 4
C=C1BC(C)C1.N=CC=C=CO | C[C@@H]1B[C@]2(C1)C[C@@H](O)/C2=C\C=N | -163 ± 4 | 147 ± 9